Computed reactions, easiest found (gas phase, electronic energies; products apart; ±0.7 kcal/mol)

From CCC(C)N=C=C=CNC
- C/C=C\C.CN/C=C/C#N: barrier 38 kcal/mol; ΔE = -17 kcal/mol
- CCC(C)N=C=C/C=N/C: barrier 44 kcal/mol; ΔE = -15 kcal/mol  ([1,3] hydrogen shift)